Calculated reactions, lowest barriers found (gas phase, no zero-point energy; relative to separate molecules; products in contact; closed-shell steps only; from a machine-learned potential)

Reactant: CN1C=C1CO.[BH2-]1C2NCN[NH+]12
Product: C[NH+]1[C-](CO)C1N1CNC2[BH2-][NH+]21
Barrier: 25.1 ± 0.9 kcal/mol
Reaction energy: -17.9 ± 0.8 kcal/mol

Reactant: C=C1SSC1F.O=CNNCO
Product: C[C@]1(O/C=N\NCO)SS[C@@H]1F
Barrier: 41.0 ± 0.9 kcal/mol
Reaction energy: -7.9 ± 0.9 kcal/mol

Reactant: C=C1SSC1F.O=CNNCO
Product: OCN/N=C\OC[C@H]1SS[C@H]1F
Barrier: 48.8 ± 0.9 kcal/mol
Reaction energy: -1.6 ± 0.8 kcal/mol

Reactant: C=C(CN)NP.S=C1NCS1
Product: C=C(CN)NPSC1NCS1
Barrier: 41.0 ± 0.8 kcal/mol
Reaction energy: -11.9 ± 0.8 kcal/mol

Reactant: C=C(CN)NP.S=C1NCS1
Product: C=C(CN)[NH+]=P.[S-]C1NCS1
Barrier: 50.9 ± 2.4 kcal/mol
Reaction energy: +48.6 ± 2.1 kcal/mol

Reactant: C=NC1=COCCC1=C
Product: C=C1CCOC2CN=C12
Barrier: 42.4 ± 0.7 kcal/mol
Reaction energy: +14.5 ± 0.6 kcal/mol

Reactant: C=NC1=COCCC1=C
Product: C#[N+][C-]1COCCC1=C
Barrier: 61.7 ± 0.6 kcal/mol
Reaction energy: +31.8 ± 0.6 kcal/mol

Reactant: C=NC1=COCCC1=C
Product: C=CC(=C)C(C=O)N=C
Barrier: 76.6 ± 0.6 kcal/mol
Reaction energy: +9.2 ± 0.6 kcal/mol

Reactant: C=NC1=COCCC1=C
Product: C=NC1=C2CCOC1C2
Barrier: 79.1 ± 0.7 kcal/mol
Reaction energy: +55.8 ± 0.6 kcal/mol

Reactant: C=NC1=COCCC1=C
Product: C#CCCOC=C=NC
Barrier: 84.6 ± 0.6 kcal/mol
Reaction energy: +52.2 ± 0.6 kcal/mol